Calculated reactions, lowest barriers found (electronic energies, gas phase; machine-learned potential)

C1=NS/C(=C2/CO2)C1

| product | barrier (kcal/mol) | reaction energy (kcal/mol) |
|---|---|---|
| C=C([O-])C1=[S+]N=CC1 | 26 ± 2 | +1 ± 2 |

* * *

C=C1C(=C=O)CC12[BH2-][NH2+]2

| product | barrier (kcal/mol) | reaction energy (kcal/mol) |
|---|---|---|
| BNC1=C(C)C(=C=O)C1 | 45 ± 1 | -25 ± 1 |
| O=C1CC2=C1CC21[BH2-][NH2+]1 | 48 ± 1 | +29 ± 1 |